Computed activation energies (electronic energies, gas phase; relative to separate molecules; closed-shell steps only; from a machine-learned potential)

CS[C:1](CC1CCC1)=[O:2].N[OH:3]>>CS[C:1](CC1CCC1)([OH:2])[O:3]N
broken O3–H4; formed C1–O3, O2–H4
barrier 37.2 ± 0.8 kcal/mol

CSC(=O)C[CH:1]1CC[CH2:2]1.[NH2:3][OH:4]>>CSC(=O)C[CH:1](CC[CH2:2][NH2:3])[OH:4]
broken C1–C2, N3–O4; formed C1–O4, C2–N3
barrier 87.5 ± 2.1 kcal/mol

* * *

CS[C:1](CC(N)=O)=[O:2].O[NH2:3]>>CS[C:1](CC(N)=O)([OH:2])[NH:3]O
broken N3–H4; formed C1–N3, O2–H4
barrier 33.0 ± 0.7 kcal/mol

CSC(=O)C[C:1](N)=[O:2].O[NH2:3]>>CSC(=O)C[C:1](N)([OH:2])[NH:3]O
broken N3–H4; formed C1–N3, O2–H4
barrier 35.4 ± 0.7 kcal/mol

CS[C:1](CC(N)=O)=[O:2].N[OH:3]>>CS[C:1](CC(N)=O)([OH:2])[O:3]N
broken O3–H4; formed C1–O3, O2–H4
barrier 40.0 ± 0.7 kcal/mol

* * *

COC(=O)C[C:1](=O)[S:2]C.O[NH2:3]>>COC(=O)C[C:1](=O)[NH:3]O.C[SH:2]
broken C1–S2, N3–H4; formed C1–N3, S2–H4
barrier 34.9 ± 0.8 kcal/mol

COC(=O)C[C:1](SC)=[O:2].N[OH:3]>>COC(=O)C[C:1](SC)([OH:2])[O:3]N
broken O3–H4; formed C1–O3, O2–H4
barrier 41.0 ± 0.8 kcal/mol

* * *

CS[C:1](CN)=[O:2].O[NH2:3]>>CS[C:1](CN)([OH:2])[NH:3]O
broken N3–H4; formed C1–N3, O2–H4
barrier 31.7 ± 0.6 kcal/mol

CS[C:1](CN)=[O:2].N[OH:3]>>CS[C:1](CN)([OH:2])[O:3]N
broken O3–H4; formed C1–O3, O2–H4
barrier 38.5 ± 0.6 kcal/mol

C[S:2][C:1](=O)CN.N[OH:3]>>C[SH:2].NC[C:1](=O)[O:3]N
broken C1–S2, O3–H4; formed C1–O3, S2–H4
barrier 39.6 ± 0.6 kcal/mol

NCC(=O)[S:1][CH3:2].N[OH:3]>>NCC(=O)[SH:1].N[O:3][CH3:2]
broken S1–C2, O3–H4; formed S1–H4, C2–O3
barrier 68.5 ± 0.6 kcal/mol

CS[C:2](=O)[CH2:1]N.N[OH:3]>>CS[C:2](=O)[O:3]N.N[CH3:1]
broken C1–C2, O3–H4; formed C1–H4, C2–O3
barrier 74.5 ± 0.6 kcal/mol

* * *

CSC(=O)C[C:1](O)=[O:2].O[NH2:3]>>CSC(=O)C[C:1](O)([OH:2])[NH:3]O
broken N3–H4; formed C1–N3, O2–H4
barrier 30.3 ± 0.7 kcal/mol

CSC(=O)[CH2:1]C(=[O:2])[OH:3].O[NH2:4]>>CSC(=O)/[CH:1]=C(\[OH:2])[O-:3].O[NH3+:4]
broken C1–H5, O3–H6; formed O2–H5, H6–N4
barrier 49.7 ± 0.7 kcal/mol

* * *

CSC(=O)CC[C:1]#[N:2].O[NH2:3]>>CSC(=O)CC[C:1](=[NH:2])[NH:3]O
broken N3–H4; formed C1–N3, N2–H4
barrier 49.4 ± 0.7 kcal/mol

CSC(=O)CC[C:1]#[N:2].N[OH:3]>>CSC(=O)CC[C:1](=[NH:2])[O:3]N
broken O3–H4; formed C1–O3, N2–H4
barrier 50.5 ± 0.7 kcal/mol

CS[C:2](=O)[CH2:1]CC#N.N[OH:3]>>CS[C:2](=O)[O:3]N.N#CC[CH3:1]
broken C1–C2, O3–H4; formed C1–H4, C2–O3
barrier 80.2 ± 0.7 kcal/mol

* * *

CSC(=O)C[C:1](C)=[O:2].N[OH:3]>>CSC(=O)C[C:1](C)([OH:2])[O:3]N
broken O3–H4; formed C1–O3, O2–H4
barrier 32.6 ± 0.7 kcal/mol

CS[C:1](CC(C)=O)=[O:2].N[OH:3]>>CS[C:1](CC(C)=O)([OH:2])[O:3]N
broken O3–H4; formed C1–O3, O2–H4
barrier 41.8 ± 0.7 kcal/mol

* * *

C[S:2][C:1](=O)CCl.O[NH2:3]>>C[SH:2].O=[C:1](CCl)[NH:3]O
broken C1–S2, N3–H4; formed C1–N3, S2–H4
barrier 33.4 ± 0.6 kcal/mol

CS[C:1](CCl)=[O:2].O[NH2:3]>>CS[C:1](CCl)([OH:2])[NH:3]O
broken N3–H4; formed C1–N3, O2–H4
barrier 38.3 ± 0.6 kcal/mol

CS[C:1](CCl)=[O:2].N[OH:3]>>CS[C:1](CCl)([OH:2])[O:3]N
broken O3–H4; formed C1–O3, O2–H4
barrier 39.4 ± 0.6 kcal/mol

CS[C:2](=O)[CH2:1]Cl.[NH2:3][OH:4]>>CS[C:2](=O)[NH2+:3][O-:4].Cl[CH3:1]
broken C1–C2, O4–H5; formed C1–H5, C2–N3
barrier 59.2 ± 0.6 kcal/mol

* * *

CSC(=O)[CH2:1]C(C)=[O:2].c1n[cH:4][cH:3][nH]1>>CSC(=O)/[CH:1]=C(\C)[O:2][CH:3]1NC=N[CH2:4]1
broken C1–H5; formed O2–C3, H5–C4
barrier 41.0 ± 0.9 kcal/mol

CSC(=O)C[C:1](C)=[O:2].c1n[cH:3]c[nH:4]1>>CSC(=O)C[C@:1](C)([OH:2])[C@H:3]1C=[N:4]C=N1
broken N4–H5; formed C1–C3, O2–H5
barrier 41.3 ± 0.9 kcal/mol

CS[C:1](CC(C)=O)=[O:2].c1n[cH:3]c[nH:4]1>>CS[C@:1](CC(C)=O)([OH:2])[C@H:3]1C=[N:4]C=N1
broken N4–H5; formed C1–C3, O2–H5
barrier 45.9 ± 0.9 kcal/mol

* * *

C=C(C)C[C:1](SC)=[O:2].c1n[cH:4][nH][cH:3]1>>C=C(C)C[C@:1]1(SC)[O:2][C@@H:3]2C=N[C@H:4]1N2
formed C1–C4, O2–C3
barrier 39.7 ± 0.9 kcal/mol

CSC(=O)C[C:1](C)=[CH2:2].c1n[cH:3]c[nH:4]1>>CSC(=O)C[C:1](C)([CH3:2])[CH:3]1C=[N:4]C=N1
broken N4–H5; formed C1–C3, C2–H5
barrier 48.7 ± 0.9 kcal/mol

CSC(=O)C[C:1](C)=[CH2:2].c1c[nH:3]cn1>>CSC(=O)C[CH:1](C)[CH2:2][n:3]1ccnc1
broken N3–H4; formed C1–H4, C2–N3
barrier 71.5 ± 1.0 kcal/mol

* * *

CS[C:1](C)=[O:2].c1n[cH:3]c[nH:4]1>>CS[C@@:1](C)([OH:2])[C@@H:3]1C=[N:4]C=N1
broken N4–H5; formed C1–C3, O2–H5
barrier 43.3 ± 0.7 kcal/mol

CS[C:1](C)=[O:2].c1c[nH:3]cn1>>CS[C:1](C)([OH:2])[n:3]1ccnc1
broken N3–H4; formed C1–N3, O2–H4
barrier 49.2 ± 0.7 kcal/mol

CSC([CH3:1])=[O:2].c1n[cH:4][cH:3][nH]1>>CSC(=[CH2:1])[O:2][CH:4]1N=CN[CH2:3]1
broken C1–H5; formed O2–C4, H5–C3
barrier 54.4 ± 0.7 kcal/mol

CC(=O)S[CH3:1].c1n[cH:3][nH][cH:2]1>>CC(=O)S[CH2:1][CH:2]1C=N[CH2:3]N1
broken C1–H4; formed C1–C2, H4–C3
barrier 66.2 ± 0.7 kcal/mol

* * *

CS[C:1](CC1CO1)=[O:2].c1c[nH:3]cn1>>CS[C@:1](C[C@H]1CO1)([OH:2])[n:3]1ccnc1
broken N3–H4; formed C1–N3, O2–H4
barrier 53.8 ± 0.9 kcal/mol

O=C(CC1CO1)S[CH3:1].c1n[cH:3][nH][cH:2]1>>O=C(C[C@@H]1CO1)S[CH2:1][C@@H:3]1N=C[CH2:2]N1
broken C1–H4; formed C1–C3, H4–C2
barrier 71.8 ± 0.9 kcal/mol